Calculated reactions, lowest barriers found (electronic energies, gas phase; reactants and products apart; closed-shell steps only)

Start: Cc1nc(=O)os1

| product | barrier (eV) | reaction energy (eV) | kind |
|---|---|---|---|
| CC1=NS1.O=C=O | 2.88 ± 0.09 | 0.74 ± 0.02 | loss of carbon dioxide |
| C=C1NC(=O)OS1 | 3.26 ± 0.02 | 0.42 ± 0.02 | [1,3] hydrogen shift |
| O=C1N=CCSO1 | 3.85 ± 0.09 | 0.96 ± 0.02 |  |

Start: CC1=CC1NN.CONC#CCl

| product | barrier (eV) | reaction energy (eV) | kind |
|---|---|---|---|
| CON=C=C(Cl)[C@@H]1[C@@H](C)[C@H]1NN | 0.74 ± 0.04 | -3.05 ± 0.04 | addition |
| CON(C#CCl)[C@@]1(C)C[C@@H]1NN | 1.73 ± 0.04 | -1.95 ± 0.04 | addition |

Start: CCC1(C)OC(CF)=C1C

| product | barrier (eV) | reaction energy (eV) | kind |
|---|---|---|---|
| CC/C(C)=C(/C)C(=O)CF | 1.22 ± 0.03 | -0.77 ± 0.03 | ring opening |
| CC/C(C)=C(\C)C(=O)CF | 1.23 ± 0.03 | -0.74 ± 0.03 | ring opening |
| C=C.CC1=C(C)C(CF)O1 | 2.79 ± 0.03 | 1.22 ± 0.03 | loss of ethylene |
| CC#CCF.CCC(C)=O | 3.11 ± 0.03 | 0.63 ± 0.03 | retro-[2+2] cycloaddition |

Start: CO/C(NO)=C(\N)C(C)(C)O

| product | barrier (eV) | reaction energy (eV) | kind |
|---|---|---|---|
| CO/C(=N\O)C(N)=C(C)C.O | 1.99 ± 0.03 | 0.04 ± 0.03 | loss of water |
| CO[C@@]1([C@@H](N)C(C)(C)O)NO1 | 2.57 ± 0.03 | -0.09 ± 0.03 |  |
| C=C(C)/C(N)=C(\NO)OC.O | 2.92 ± 0.03 | 0.62 ± 0.03 | loss of water |
| CC(C)(O)C(=N)C(C)(O)NO | 2.94 ± 0.03 | -0.74 ± 0.03 |  |
| CC(C)=O.CO/C(=C\N)NO | 3.36 ± 0.04 | 0.63 ± 0.03 | loss of acetone |

Start: CN[Si@@H](Cl)O[C@H](C)C#CN=S

| product | barrier (eV) | reaction energy (eV) | kind |
|---|---|---|---|
| CC=C=CN=S.CN[Si](=O)Cl | 1.69 ± 0.09 | 0.62 ± 0.09 |  |
| CN[Si@@H](Cl)O[C@H](C)C(=S)C#N | 2.26 ± 0.09 | -2.55 ± 0.09 | [1,3] shift of a group |
| CN[Si@@H](Cl)O[C@@H]1CC1=C=NS | 2.46 ± 0.09 | -0.17 ± 0.09 |  |
| C[C@@H]1C=C(N=S)N(C)[Si@@H](Cl)O1 | 3.40 ± 0.09 | -1.55 ± 0.09 |  |

Start: COC1=C(C(C)C)SBCO1

| product | barrier (eV) | reaction energy (eV) | kind |
|---|---|---|---|
| CC(C)C1(C)SBCOC1=O | 2.28 ± 0.09 | -1.30 ± 0.03 | [1,3] shift of a group |
| COC1OC=[BH-][S+]=C1C(C)C | 2.54 ± 0.03 | 1.27 ± 0.03 | hydrogen shift |

Start: C1NOC12NS2

| product | barrier (eV) | reaction energy (eV) | kind |
|---|---|---|---|
| SNC1=CNO1 | 2.12 ± 0.02 | 0.17 ± 0.02 |  |
| ONCC1=NS1 | 2.51 ± 0.02 | -0.19 ± 0.02 |  |
| NSC1=CNO1 | 3.05 ± 0.02 | -0.10 ± 0.02 |  |

Start: O=C=C=CO

| product | barrier (eV) | reaction energy (eV) | kind |
|---|---|---|---|
| O=C=CC=O | 1.51 ± 0.01 | -0.76 ± 0.01 | [1,3] hydrogen shift |
| O=CC#CO | 2.39 ± 0.01 | 0.85 ± 0.01 | [1,5] hydrogen shift |
| C#CC(=O)O | 2.77 ± 0.01 | -0.28 ± 0.01 | [1,3] shift of a group |
| O=C=C=C=O.[H][H] | 3.70 ± 0.02 | 0.25 ± 0.01 | loss of hydrogen |